Ring opening, calculated barrier (gas phase, no zero-point energy; closed-shell steps only)

barrier in kcal/mol
N#CC1(O)C=CC1 | C=C/C=C(\O)C#N | 40 ± 1
CC1=C(SN)N1C | C/N=C(/C)[C]SN | 10 ± 1
O=C(Cl)C1=CCC1 | C=CC(=C)C(=O)Cl | 35 ± 1
C1=CN(C2CN2)CC1 | [CH2-]/[NH+]=C/N1C=CCC1 | 41 ± 1
NC1CC(O)=C1F | C=C(O)/C(F)=C/N | 25 ± 1
CC1=C=C(F)C(C)=CN1 | CC#C/C(F)=C(/C)C=N | 30 ± 1
O=C(Cl)OC1=CC1 | C=C[C]OC(=O)Cl | 45 ± 1
N[C@H]1CS[C@H]2CCC[Si@@]12Cl | [NH2+]=CCSC1CCC[Si-]1Cl | 82 ± 2
CC1=C(CS)NO1 | CC(=O)C(=N)CS | 19 ± 1
[O-]/C(F)=C1\C[N+]#CC1P | C=C(C(=O)F)C(P)C#N | 9 ± 2
N[C@H]1S[C@H]1C#CN=O | NC([S-])C=C=C=[N+]=O | 29 ± 2
CC1(O)C=CN1 | C/C(O)=C/C=N | 28 ± 1
N#CC1(O)C=CC1 | C=C/C=C(/O)C#N | 27 ± 1
CC1N(C)OP1C | C/C=[P+](/C)O[N-]C | 51 ± 2
COCC[C@H]1N[C@@H]1C | C[CH-]/[NH+]=C/CCOC | 49 ± 1